Isomers, calculated energies in kJ/mol (electronic energies, gas phase; best shapes found)

isomer,energy
CC/C=C/c1cncs1,0
c1ncc(C2CCC2)s1,31 ± 3
C1=NC2CCCC=C1S2,148 ± 3
S=CN=C=CC1CCC1,224 ± 3
S/C=N\C=C=C1CCC1,253 ± 3

isomer,energy
CNC(=N)CCO,0
COCCC(=N)N,25 ± 2
COCC=C(N)N,61 ± 2

isomer,energy
C[Si](C)(C)CC(=N)N,0
C[Si](C)(C)C=C(N)N,32 ± 2
C=C([NH-])[NH2+][Si](C)(C)C,158 ± 2
C[Si](C)(C)/C=C(/[NH-])[NH3+],200 ± 2

isomer,energy
C1CC[OH+]C1,0
CC(C)C=[OH+],8 ± 1
CCCC=[OH+],20 ± 1
CC1CC[OH+]1,53 ± 1
C[C+](C)CO,58 ± 1
C/C=C/C[OH2+],59 ± 1
C=CCC[OH2+],59 ± 1
C/C=C\C[OH2+],68 ± 1
CC1C[OH+]C1,77 ± 1
C[CH+]CCO,103 ± 1

isomer,energy
C=C/N=C(OC)\C(C)=C\O,0
C=C/N=C(OC)/C(C)=C/O,15 ± 3
COC1(/C(C)=C/O)CC=N1,64 ± 3
CO[C@@]12C=CN1[C@H](O)[C@H]2C,146 ± 3

isomer,energy
C#C[SiH](S)SN(C)C#COC,0
C#C[Si@@H]1S[C@@H]([C]OC)N(C)S1,11 ± 3
C=C1S[SiH]1SN(C)C#COC,17 ± 3

isomer,energy
O=C1CC(=S)C(F)=C(Cl)O1,0
C=C1SC(=O)OC(Cl)=C1F,21 ± 3
O=C1OC2(Cl)CC(=C2F)S1,212 ± 3
FC1=C(Cl)O[C@@]23OC[C@]12S3,262 ± 3

isomer,energy
C=CC(/N=C(\S)OC)=N\O,0
COC(=S)/N=C1\NOC1C,30 ± 3
CO/C(S)=N/C1=NOC1C,30 ± 3

isomer,energy
C=CN1C[C@@H](N=O)C[C@@H]1N,0
C/C=N/CC(CC=N)N=O,40 ± 3
C=CNCC(CC=N)N=O,53 ± 3
C/C=N\CC(CC=N)N=O,54 ± 3

isomer,energy
COC(C)/C=N/P,0
CO/C(C)=C/NP,3 ± 2
COC(C)/C=[NH+]\[PH-],63 ± 2